Isomers by computed energy, kJ/mol (electronic energies, gas phase; best shapes found; ±1.8 kJ/mol)

CC(BO)C=O  0
CO/C=C\BO  65
OBC1COC1  116
C=[O+][CH-]CBO  287

N=C(CBr)C1=CCCC1  0
N/C(CBr)=C1\C=CCC1  2
N/C(=C/Br)C1=CCCC1  27

CC1=NCC(C)(C)CO1  0
CC1=NCC(C)(CO)C1  19
C=C1NCC(C)(C)CO1  65
C=NC(C)OC=C(C)C  128
C=C=NCC(C)(C)CO  135

C=N/C=C(\C)C(N)BC  0
C=C(/C=N\C)C(N)BC  29
C=[NH+][CH-]C(=C)C(N)BC  123

C=C1C[C@H](CC)O[C@@H]1O  0
C/C=C\C=C(\C)C(O)O  26
C=C(/C=C/CC)C(O)O  28
CCC1C=C(C(O)O)C1  69
CC/C=C/[C@]1(C)O[C@H]1O  75

C=C(C)C(=C)C(C)CO  0
C=C(C)[C@]1(C)OC[C@@H]1C  27
C=CCOC(C)=C(C)C  42
C=C(C)C1(C)[OH+]C[C-]1C  397